Calculated relative energies of isomers, kcal/mol (electronic energies, gas phase; best shapes found; from a machine-learned potential, ±0.6 kcal/mol)

| isomer | energy |
|---|---|
| C[C@H]1CCCC[C@@H]1CCl | 0.0 |
| C=C(CCl)C(C)CCC | 21.4 |
| CCC[C@]1(C)C[C@H]1CCl | 25.8 |